Calculated relative energies of isomers, kcal/mol (gas phase, electronic energies; best shapes found)

| isomer | energy |
|---|---|
| CN(S)C1=NO/C1=C\O | 0.0 |
| CN1[SH+]C(=C/[O-])/C1=N\O | 24.0 ± 0.7 |
| CN(S)C(=C=CO)N=O | 25.0 ± 0.7 |

---

| isomer | energy |
|---|---|
| NC1=CC(=O)CCCC1 | 0.0 |
| N=C1CCCCC(=O)C1 | 1.5 ± 0.6 |
| CCC1CC(=O)CC1=N | 2.4 ± 0.6 |
| N[C@@]12CC[C@@H]1CC(=O)C2 | 10.9 ± 0.6 |
| CC(=O)CC1CCC1=N | 20.8 ± 0.6 |
| N[C@]12C=C(O)C[C@H]1CC2 | 21.0 ± 0.6 |
| C=CCC(=O)CC(=C)N | 21.8 ± 0.6 |
| C[C@H]1CC[C@@]1(N)C=C=O | 31.4 ± 0.6 |
| C=C(O)CC1(N)C=CC1 | 43.2 ± 0.6 |
| [NH3+]C12CC[C-]1CC(=O)C2 | 86.5 ± 0.6 |

---

| isomer | energy |
|---|---|
| C[C@@H]([SiH3])[C@H]1SC1=O | 0.0 |
| O=CCC([SiH3])C=S | 0.9 ± 0.5 |
| O=C1C[C@@H]([SiH3])[C@H]1S | 2.5 ± 0.5 |
| O[C@H]1C[C@@H]([SiH3])C1=S | 10.3 ± 0.5 |
| OC1=C(S)C([SiH3])C1 | 11.7 ± 0.5 |

---

| isomer | energy |
|---|---|
| C=NSC(C)/C=N\C | 0.0 |
| C/N=C(\C)CCN=S | 10.2 ± 2.1 |
| C=NSC1(C)CN1C | 11.7 ± 0.6 |

---

| isomer | energy |
|---|---|
| C/C=N/OC(C)(C)/C(O)=N/C | 0.0 |
| CC(C)C(=O)N(C)C(C)N=O | 5.1 ± 0.8 |
| CC(C)=C(O)N(C)C(C)N=O | 28.6 ± 0.8 |

---

| isomer | energy |
|---|---|
| C=C1NCCC1(Cl)CC | 0.0 |
| C=C/C(Cl)=C(\C)NCC | 14.6 ± 0.6 |
| C/C=C(Cl)/C(C)=N\CC | 14.7 ± 0.6 |
| C=CNC(=C)C(Cl)CC | 15.9 ± 0.6 |
| C=C(NCC)/C(Cl)=C/C | 16.1 ± 0.6 |
| CCNC1=C(Cl)C(C)C1 | 21.6 ± 0.6 |
| CC/N=C1\CC1(Cl)CC | 36.3 ± 0.6 |